Computed barriers and reaction energies (gas phase, electronic energies; reactants and products apart; closed-shell steps only)

C[C@@H]1[C@H:1]([CH3:2])[P:3]1C → CC([CH:1]=[CH2:2])[PH:3]C (rearrangement): broken C1–P3, C2–H4; formed P3–H4; Ea = 247 ± 2 kJ/mol, ΔE = +17 ± 2 kJ/mol

C[C@@H:1]1[C@H:2](C)[P:3]1C → C/[C:1](=[CH:2]\C)[PH:3]C (rearrangement): broken C1–H4, C2–P3; formed P3–H4; Ea = 274 ± 9 kJ/mol, ΔE = +8 ± 2 kJ/mol

* * *

N[c:1]1ccc([C:2](F)(F)[F:3])o1 → N[C:1]1([F:3])C=CC(=[C:2](F)F)O1 ([1,5] shift of a group): broken C2–F3; formed C1–F3; Ea = 293 ± 3 kJ/mol, ΔE = +99 ± 3 kJ/mol

FC(F)(F)c1c[cH:1]c([NH2:2])o1 → FC(F)(F)C1=C[CH2:1]C(=[NH:2])O1 ([1,3] hydrogen shift): broken N2–H3; formed C1–H3; Ea = 331 ± 3 kJ/mol, ΔE = +25 ± 3 kJ/mol

Nc1c[cH:1][c:3](C(F)(F)F)[o:2]1 → NC(C=[C:1]=[CH:3]C(F)(F)F)=[O:2] (rearrangement): broken C1–H4, O2–C3; formed C3–H4; Ea = 340 ± 3 kJ/mol, ΔE = +49 ± 3 kJ/mol

FC(F)(F)[c:1]1ccc([NH2:2])o1 → FC(F)(F)[CH:1]1C=CC(=[NH:2])O1 ([1,5] hydrogen shift): broken N2–H3; formed C1–H3; Ea = 396 ± 3 kJ/mol, ΔE = +5 ± 3 kJ/mol

* * *

C=C(CN)[CH:1]1C=C[CH2:2]1 → C=C(CN)/[CH:1]=C/C=[CH2:2] (ring opening): broken C1–C2; Ea = 123 ± 2 kJ/mol, ΔE = -66 ± 2 kJ/mol

C=C(CN)[CH:1]1C=C[CH2:2]1 → C=C(CN)/[CH:1]=C\C=[CH2:2] (ring opening): broken C1–C2; Ea = 154 ± 3 kJ/mol, ΔE = -48 ± 2 kJ/mol

NC[C:2](=[CH2:1])[CH:3]1C=[CH:4]C1 → C1=[CH:3]C[CH2:4]1.NC[C:2]#[CH:1] (fragmentation): broken C1–H5, C2–C3; formed C4–H5; Ea = 312 ± 2 kJ/mol, ΔE = +163 ± 2 kJ/mol

C=C(CN)C1[CH:1]=[CH:2][CH2:3]1 → C=C(CN)[C@H]1[C@H:1]2[CH2:2][C@@H:3]12 (rearrangement): broken C3–H4; formed C1–C3, C2–H4; Ea = 331 ± 2 kJ/mol, ΔE = +70 ± 2 kJ/mol

* * *

CCC(C)(C(=[CH2:1])[OH:2])[CH:3]=[O:4] → CC[C@@]1(C)C(=[O:2])[CH2:1][C@@H:3]1[OH:4] (rearrangement): broken O2–H5; formed C1–C3, O4–H5; Ea = 158 ± 2 kJ/mol, ΔE = +4 ± 2 kJ/mol

C[C:2](C=O)(C(O)=[CH2:1])[CH2:3][CH3:4] → C/[C:2](C=O)=C(/O)[CH3:1].[CH2:3]=[CH2:4] (loss of ethylene): broken C2–C3, C4–H5; formed C1–H5; Ea = 233 ± 2 kJ/mol, ΔE = +53 ± 2 kJ/mol

CCC(C)(C=O)C(=[CH2:1])[OH:2] → CCC(C)(C=O)C([CH3:1])=[O:2] ([1,3] hydrogen shift): broken O2–H3; formed C1–H3; Ea = 247 ± 2 kJ/mol, ΔE = -44 ± 2 kJ/mol

C=C(O)[C:1](C)([CH:2]=O)[CH2:3]C → C=C(O)/[C:1](C)=[CH:3]/C.O=[CH2:2] (loss of formaldehyde): broken C1–C2, C3–H4; formed C2–H4; Ea = 302 ± 2 kJ/mol, ΔE = +114 ± 2 kJ/mol

CC[C:3](C)(C=[O:4])[C:2](O)=[CH2:1] → CC/[C:3](C)=C\[OH:4].O[C:2]#[CH:1] (fragmentation): broken C1–H5, C2–C3; formed O4–H5; Ea = 340 ± 2 kJ/mol, ΔE = +242 ± 2 kJ/mol

CCC(C)(C(=[CH2:1])[OH:2])[CH:3]=[O:4] → CCC1(C)C(=[O:2])[CH2:1][O:4][CH2:3]1 (rearrangement): broken O2–H5; formed C1–O4, C3–H5; Ea = 341 ± 9 kJ/mol, ΔE = -31 ± 2 kJ/mol

* * *

C=C/[CH:3]=[CH:4]/OC.CC(=O)OCC([CH3:1])=[O:2] → C=C[CH2:3][CH:4](OC)[O:2]C(COC(C)=O)=[CH2:1] (addition): broken C1–H5; formed O2–C4, H5–C3; Ea = 175 ± 2 kJ/mol, ΔE = +2 ± 2 kJ/mol

* * *

C[C:3](C)([CH2:1]C(OCCl)=[O:2])[CH3:4] → C[C:3](C)=[CH2:4].ClCOC(=[CH2:1])[OH:2] (fragmentation): broken C1–C3, C4–H5; formed O2–H5; Ea = 289 ± 3 kJ/mol, ΔE = +201 ± 3 kJ/mol

CC(C)(C)[CH2:1]C(OCCl)=[O:2] → CC(C)(C)/[CH:1]=C(/OCCl)[OH:2] ([1,3] hydrogen shift): broken C1–H3; formed O2–H3; Ea = 332 ± 3 kJ/mol, ΔE = +115 ± 3 kJ/mol

CC(C)(C)C[C:1](=[O:2])[O:3][CH2:4]Cl → CC(C)(C)C[C:1][OH:2].Cl[CH:4]=[O:3] (fragmentation): broken C1–O3, C4–H5; formed O2–H5; Ea = 401 ± 3 kJ/mol, ΔE = +312 ± 3 kJ/mol

CC(C)(C)[CH2:1][C:2](=O)[O:3]CCl → CC(C)(C)[CH2:1][O:3]CCl.[O+]#[C-:2] (loss of carbon monoxide): broken C1–C2, C2–O3; formed C1–O3; Ea = 432 ± 3 kJ/mol, ΔE = +89 ± 3 kJ/mol